Isomers, calculated energies in kcal/mol (gas phase, electronic energies; best shapes found; from a machine-learned potential, ±0.6 kcal/mol)

C=NC(C)C(C)(C)N=C  0.0
C=NC(C)(C)C1CN1C  14.9
C=NC(C)(C)C1[CH-][NH+]1C  65.4

---

CO[C@H]1N[C@H](O)CO1  0.0
CO[C@H]1N[C@@H](O)CO1  1.7
COC(N)OCC=O  8.5
COC(N)O/C=C/O  18.4

---

N[C@H]1N=C(CO)[C@@H](N)ON1  0.0
N/C=N/C(=C\O)C(N)ON  6.5
NC/N=C(\C=O)C(N)ON  20.5